Computed reactions, easiest found (gas phase, electronic energies; products apart; closed-shell steps only; machine-learned potential)

From C[C@H](CN)[C@H](CCl)SN

| product | barrier (kcal/mol) | reaction energy (kcal/mol) |
|---|---|---|
| C=C(SN)C(C)CN.Cl | 57.5 ± 0.6 | 16.2 ± 0.6 |
| C[C@H](CN)[C@](C)(Cl)SN | 68.0 ± 0.7 | -1.0 ± 0.6 |
| C=C(C)C(CCl)SN.N | 71.2 ± 0.6 | 13.0 ± 0.6 |

From CO/C(=C/S)C(F)=C=C=O

| product | barrier (kcal/mol) | reaction energy (kcal/mol) |
|---|---|---|
| CO/C(C=S)=C(\F)C=C=O | 2.2 ± 0.7 | -10.7 ± 0.8 |

From C/C=C(\CON)N(C)C

| product | barrier (kcal/mol) | reaction energy (kcal/mol) |
|---|---|---|
| CCC(CO[NH-])=[N+](C)C | 44.4 ± 0.6 | 39.7 ± 2.1 |
| C/C=C(\C=O)N(C)C.N | 75.1 ± 0.6 | -34.4 ± 0.6 |

From COC1(C(=O)C#CCO)BC1

| product | barrier (kcal/mol) | reaction energy (kcal/mol) |
|---|---|---|
| COC1=C[BH2-][O+]=C1C#CCO | 43.6 ± 0.8 | -38.9 ± 0.8 |
| CO.O=C(C#CCO)C1=CB1 | 48.2 ± 0.8 | 4.4 ± 0.8 |

From CCN(N)CNC(F)Cl

| product | barrier (kcal/mol) | reaction energy (kcal/mol) |
|---|---|---|
| CCN(N)C/N=C\F.Cl | 26.4 ± 0.6 | 12.7 ± 0.6 |
| CCN(N)C/N=C/F.Cl | 31.1 ± 0.6 | 12.1 ± 0.6 |
| CC/N=C/NC(F)Cl.N | 70.3 ± 0.6 | -18.3 ± 0.6 |
| C/C=N\CNC(F)Cl.N | 84.3 ± 0.6 | -8.7 ± 0.6 |
| C=NC(F)Cl.CCNN | 87.5 ± 0.7 | 23.5 ± 0.6 |

From CCC(Cl)(COC)OC

| product | barrier (kcal/mol) | reaction energy (kcal/mol) |
|---|---|---|
| CC/C(=C\OC)OC.Cl | 34.2 ± 0.6 | 20.5 ± 0.6 |
| C/C=C(\COC)OC.Cl | 38.5 ± 0.6 | 21.5 ± 0.6 |
| COCC(C)(CCl)OC | 70.9 ± 0.6 | 5.0 ± 0.6 |
| CC/C(Cl)=C\OC.CO | 76.9 ± 0.6 | 20.5 ± 0.6 |
| C=O.CCC(C)(Cl)OC | 90.7 ± 2.1 | 7.5 ± 0.6 |

From C=NC(N)(N)CN

| product | barrier (kcal/mol) | reaction energy (kcal/mol) |
|---|---|---|
| C=N.CN=C(N)N | 47.9 ± 0.5 | 8.8 ± 0.5 |
| NC1(N)CNCN1 | 52.3 ± 0.5 | -8.0 ± 0.5 |
| C=N.N=C(N)CN | 52.4 ± 0.5 | 10.2 ± 0.5 |
| C=NC(=N)CN.N | 61.1 ± 0.5 | 11.6 ± 0.5 |
| C=N.NC=C(N)N | 65.1 ± 0.5 | 18.2 ± 0.5 |
| NC1(N)CNC=N1.[H][H] | 78.5 ± 0.5 | 9.7 ± 0.5 |

From C/N=C/C(S[SiH3])C(C)C

| product | barrier (kcal/mol) | reaction energy (kcal/mol) |
|---|---|---|
| CN=C=CC(C)C.[SiH3]S | 68.2 ± 2.1 | 28.9 ± 0.6 |
| C/N=C/[C@H]1S[SiH2]C[C@@H]1C.[H][H] | 76.1 ± 0.6 | 9.6 ± 0.6 |